Calculated start, saddle point and product (gas phase, electronic energies; from a machine-learned potential, ±0.03 eV)

CC(=O)O[C@@H]1C[C@@H]1S(C)(=O)=O → CC(=O)OC/C=C\S(C)(=O)=O

Start (Å)
C -0.003 1.193 1.695
C -0.646 1.544 0.371
C 0.746 0.990 0.432
S -2.015 0.555 -0.133
C -1.687 0.232 -1.835
O -3.177 1.390 -0.053
O -1.975 -0.691 0.574
O 0.918 -0.312 -0.065
C 1.896 -1.029 0.553
C 1.942 -2.422 0.007
O 2.600 -0.569 1.406
H 0.290 2.001 2.346
H -0.391 0.303 2.167
H -0.776 2.581 0.097
H 1.558 1.660 0.190
H -1.621 1.179 -2.365
H -0.765 -0.336 -1.908
H -2.533 -0.346 -2.201
H 2.690 -2.995 0.542
H 0.962 -2.882 0.109
H 2.186 -2.388 -1.053

Saddle point (Å), 2.20 eV above the start
C 0.548 0.836 1.764
C -0.568 1.687 0.059
C 0.744 1.169 0.367
S -1.913 0.640 -0.103
C -1.928 0.167 -1.813
O -3.128 1.366 0.126
O -1.659 -0.579 0.634
O 1.237 -0.110 -0.338
C 1.632 -0.964 0.558
C 1.925 -2.342 0.073
O 1.711 -0.659 1.763
H 0.977 1.484 2.514
H -0.320 0.252 2.020
H -0.679 2.644 -0.428
H 1.534 1.892 0.192
H -2.060 1.056 -2.422
H -0.993 -0.334 -2.045
H -2.772 -0.509 -1.940
H 2.668 -2.808 0.711
H 0.994 -2.907 0.143
H 2.248 -2.322 -0.962

Product (Å), -0.26 eV from the start
C 0.386 -0.067 1.526
C -0.715 1.862 0.277
C 0.325 1.278 0.871
S -2.326 1.164 0.121
C -2.228 0.270 -1.395
O -3.230 2.260 -0.051
O -2.534 0.218 1.182
O 0.697 -1.227 -0.815
C 1.634 -1.273 -0.057
C 2.931 -1.971 -0.334
O 1.623 -0.715 1.168
H 0.442 0.049 2.606
H -0.457 -0.698 1.276
H -0.639 2.849 -0.158
H 1.257 1.831 0.902
H -2.001 0.968 -2.196
H -1.458 -0.491 -1.302
H -3.212 -0.171 -1.544
H 3.747 -1.522 0.223
H 2.831 -3.010 -0.024
H 3.127 -1.947 -1.401

Bond lengths, start to saddle to product (Å; atoms in order): C1–C2 1.51, 2.21, 2.55; C3–O8 1.41, 1.54, 3.04; C1–O11 3.16, 1.89, 1.44